Easiest reactions found, calculated (gas phase, electronic energies; closed-shell steps only)

**C=C=COC(F)/N=C/C**
  C=C(C=O)C(C)/N=C/F   reaction energy -31.9 ± 0.6 kcal/mol, barrier 29.2 ± 0.7 kcal/mol
  C=C[C@H]1OC(F)=N[C@@H]1C   reaction energy -39.9 ± 0.6 kcal/mol, barrier 42.9 ± 0.6 kcal/mol

**C[C@H](C#N)[C@H]1CC[SiH2]1**
  CC[SiH2]/C=C(\C)C#N   reaction energy -3.8 ± 0.6 kcal/mol, barrier 67.3 ± 2.1 kcal/mol
  C=C[SiH2]CC(C)C#N   reaction energy -0.1 ± 0.6 kcal/mol, barrier 80.2 ± 2.1 kcal/mol

**O=C=C=CC1CC=C1O**
  O=C=C/C=C/CC=C=O   reaction energy -27.4 ± 0.4 kcal/mol, barrier 21.5 ± 0.4 kcal/mol
  C=C/C(O)=C\C=C=C=O   reaction energy -13.7 ± 0.4 kcal/mol, barrier 29.5 ± 0.5 kcal/mol
  C#CC(=O)C1CC=C1O   reaction energy -1.2 ± 0.4 kcal/mol, barrier 30.9 ± 0.4 kcal/mol
  O=C=C/C=C\CC=C=O   reaction energy -26.8 ± 0.4 kcal/mol, barrier 47.2 ± 0.4 kcal/mol
  O=C=C=CC1CCC1=O   reaction energy -14.5 ± 0.4 kcal/mol, barrier 68.2 ± 0.4 kcal/mol
  O=C=C=CCCC=C=O   reaction energy -10.7 ± 0.4 kcal/mol, barrier 74.0 ± 0.4 kcal/mol
  O=C1C=C[C@H]2C=C[C@@]12O   reaction energy -33.5 ± 0.4 kcal/mol, barrier 85.0 ± 0.4 kcal/mol

**N/C(=C\CS)N(N)CN[SiH3]**
  N=C(CCS)N(N)CN[SiH3]   reaction energy -7.2 ± 0.7 kcal/mol, barrier 37.0 ± 0.7 kcal/mol